Loss of methanol, calculated barrier (gas phase, no zero-point energy; closed-shell steps only; from a machine-learned potential, ±0.6 kcal/mol)

barrier in kcal/mol
- COC(C)(O)N1CC=C(C)C1 → CC(=O)N1CC=C(C)C1.CO: 30
- C#CCSC(/N=C(/C)N)OC → C#CCS/C=N/C(C)=N.CO: 30
- COC(C)(O)O[SiH2]N → CC(=O)O[SiH2]N.CO: 40
- BCC(C)(OC)[SiH2]C → B/C=C(/C)[SiH2]C.CO: 46
- COC(C)(NN)N(C)O → C/C(=N\N)N(C)O.CO: 47
- C=C=C(O)C(N)OC → C=C=C(O)C=N.CO: 57
- BCC(C)(OC)[SiH2]C → BCC(=C)[SiH2]C.CO: 60
- CON(C)CNC(C)O → C=NCNC(C)O.CO: 61
- COC1C=NCCC1 → C1=CN=CCC1.CO: 67
- COC(C)=C=C(C)CBr → CC#C/C(C)=C/Br.CO: 71
- C=C(Cl)CC(Br)OC → C=C(Cl)/C=C/Br.CO: 76
- COC1C=NCCC1 → C1=CCCCN=1.CO: 87